Ring closure (ring of 5), calculated barrier and reaction energy (gas phase, no zero-point energy; closed-shell steps only; from a machine-learned potential)

(barrier, reaction energy; kcal/mol)
O=[N+]([O-])C1C=CC=[O+]1 | O=[N+]1O[C@H]2C=C[C@@H]1O2 | 11 ± 1 | 10 ± 1
BC=C=CCC(=S)N=O | [BH2-]=CC1=CCC(N=O)=[S+]1 | 19 ± 2 | -13 ± 2
C=CC(=O)C(C)=S | CC1=[S+]CC=C1[O-] | 25 ± 1 | 9 ± 1
C=C=C=CON | C=C1[C-]=CO[NH2+]1 | 26 ± 1 | 26 ± 1
C=CC(=C)C(=S)C=O | C=CC1=C([S-])C=[O+]C1 | 29 ± 1 | 10 ± 2
CC1=C(F)CC(C=O)=C1 | CC1=CC2=COC1(F)C2 | 79 ± 1 | 75 ± 1